Calculated reactions, lowest barriers found (gas phase, electronic energies; products apart; closed-shell steps only; machine-learned potential)

CC1N2CC1(N)C2

| product | barrier (kcal/mol) | reaction energy (kcal/mol) |
|---|---|---|
| C=NC/C(N)=C/C | 36.4 ± 2.1 | -37.9 ± 0.5 |
| C=NC(C)C(=C)N | 37.5 ± 2.1 | -39.3 ± 0.5 |
| CCN1CC(=N)C1 | 78.7 ± 0.6 | -26.6 ± 0.5 |
| CC1C(=N)CN1C | 78.8 ± 0.5 | -28.8 ± 0.5 |

* * *

CC(C)/C(F)=C/CO

| product | barrier (kcal/mol) | reaction energy (kcal/mol) |
|---|---|---|
| C=CC(O)(F)C(C)C | 66.5 ± 0.6 | -9.2 ± 0.6 |
| CC(C)=C=CCO.F | 72.4 ± 0.6 | 24.6 ± 0.6 |
| C=C=C(F)C(C)C.O | 76.8 ± 0.6 | 27.0 ± 0.6 |
| C=CC(F)=C(C)C.O | 80.3 ± 0.6 | 7.8 ± 0.6 |
| CC(C)[C@H](F)[C@H]1CO1 | 80.6 ± 0.6 | 12.0 ± 0.6 |
| C=C(F)C(C)C.C=O | 88.2 ± 0.6 | 19.0 ± 0.6 |

* * *

C=C=C(N)CC(=O)CC

| product | barrier (kcal/mol) | reaction energy (kcal/mol) |
|---|---|---|
| C#C[C@]1(N)C[C@@]1(O)CC | 50.9 ± 0.6 | 24.6 ± 0.6 |
| C=CC(=N)CC(=O)CC | 51.1 ± 0.6 | -16.4 ± 0.6 |
| C=C(CC)OCC#CN | 55.7 ± 0.6 | 25.8 ± 0.6 |
| C=C=C1CC(O)(CC)N1 | 57.8 ± 0.6 | 16.3 ± 0.6 |
| C#CC(=C)N.CCC=O | 72.3 ± 0.6 | 28.9 ± 0.6 |

* * *

BCN(C)C(=C)CS

| product | barrier (kcal/mol) | reaction energy (kcal/mol) |
|---|---|---|
| CN1C[BH2-][S+]2CC12C | 31.4 ± 0.6 | -15.9 ± 0.6 |
| C=C(CS)N(C)BC | 94.4 ± 2.1 | -51.0 ± 0.6 |